Easiest reactions found, calculated (gas phase, electronic energies; reactants and products apart; closed-shell steps only)

# C=CC(C)(OC)ONC

| product | barrier (kcal/mol) | reaction energy (kcal/mol) |
|---|---|---|
| C/C=C(\C)ONC.C=O | 48.7 ± 0.7 | 12.7 ± 0.6 |
| C=CC(C)(O)OC.C=N | 57.6 ± 0.6 | -19.4 ± 0.6 |
| C=CC(=C)OC.CNO | 64.2 ± 0.6 | 16.6 ± 0.6 |
| C=C=C(C)ONC.CO | 79.6 ± 0.7 | 34.5 ± 0.6 |

* * *

# C=CCC=C.CS/C=C(/C)O

| product | barrier (kcal/mol) | reaction energy (kcal/mol) |
|---|---|---|
| C=CC[C@@H](C)[C@H](SC)C(C)=O | 32.6 ± 0.8 | -30.6 ± 0.8 |
| C=CCCCC(SC)C(C)=O | 33.7 ± 0.8 | -31.4 ± 0.8 |
| C=CC[C@@H](C)[C@H](SC)C(=C)O | 40.1 ± 0.8 | -20.6 ± 0.8 |

* * *

# C1CN=NC1.N/C=C/OCBr

| product | barrier (kcal/mol) | reaction energy (kcal/mol) |
|---|---|---|
| NCC(OCBr)N1CCC=N1 | 41.5 ± 0.8 | -25.3 ± 0.8 |

* * *

# C[C@@]12CNC(=S)[C@]1(N)C2

| product | barrier (kcal/mol) | reaction energy (kcal/mol) |
|---|---|---|
| C[C@@]12CN=C(S)[C@]1(N)C2 | 42.4 ± 0.6 | 12.9 ± 0.6 |
| C=C1CNC(S)=C(N)C1 | 57.4 ± 0.7 | 12.2 ± 0.6 |
| C[C@@]12CN[C@@]3(S)N[C@@]13C2 | 72.0 ± 0.7 | 63.0 ± 0.6 |
| CC1(C)CNC(=S)C1=N | 81.2 ± 2.1 | -10.8 ± 0.6 |
| CC1=CC(N)=C(S)NC1 | 91.6 ± 0.6 | 8.4 ± 0.6 |
| C[C@]1(C=N)C[C@@]1(N)C=S | 95.3 ± 0.7 | 29.1 ± 0.6 |

* * *

# COCC(=O)/C=C(/[O-])CCN

| product | barrier (kcal/mol) | reaction energy (kcal/mol) |
|---|---|---|
| CO/C=C(\[O-])CC(=O)CCN | 69.2 ± 0.8 | 16.0 ± 0.8 |
| COCC(=O)C/C([O-])=C/CN | 69.2 ± 0.8 | 14.7 ± 0.8 |

* * *

# CC(C)=C=CC(C)O

| product | barrier (kcal/mol) | reaction energy (kcal/mol) |
|---|---|---|
| C#CC(C)C.CC=O | 45.9 ± 0.3 | 17.6 ± 0.3 |
| C/C=C/C(O)=C(C)C | 64.9 ± 0.3 | -15.9 ± 0.3 |
| C=CC=C=C(C)C.O | 69.1 ± 0.3 | 11.8 ± 0.3 |
| CC(C)=C[C@@H]1O[C@H]1C | 70.8 ± 0.3 | -1.6 ± 0.3 |
| CC1C=C(C(C)C)O1 | 77.6 ± 0.5 | -1.3 ± 0.3 |
| C=C=C(C)C.CC=O | 82.5 ± 0.3 | 15.3 ± 0.3 |

* * *

# C[C@@]1(N)CCC[C@@](C)(O)N1

| product | barrier (kcal/mol) | reaction energy (kcal/mol) |
|---|---|---|
| CC(=O)CCCC(C)(N)N | 41.0 ± 0.7 | 6.3 ± 0.7 |
| CC(=N)CCCC(C)(N)O | 58.0 ± 0.7 | 11.3 ± 0.7 |
| C=C(O)CCCC(C)(N)N | 74.1 ± 0.7 | 18.7 ± 0.7 |
| CCCC(C)(N)NC(C)=O | 80.8 ± 0.7 | -6.9 ± 0.7 |
| C=CC[C@@](C)(O)N[C@H](C)N | 90.8 ± 2.1 | 22.8 ± 0.7 |
| CCCC(C)(O)NC(C)=N | 95.3 ± 0.7 | 3.6 ± 0.7 |

* * *

# C#CP/C=C/F.[SH+]=CC1=[BH-]CO1

| product | barrier (kcal/mol) | reaction energy (kcal/mol) |
|---|---|---|
| C#CP[C@@H]1BCO/C(=C/S)[C@H]1F | 9.1 ± 0.9 | -42.4 ± 0.8 |
| F/C=C/P/C=C/[BH-]1C[O+]=C1C=S | 17.2 ± 0.8 | -19.0 ± 0.8 |
| C=C(P/C=C/F)/[S+]=C/C1=[BH-]CO1 | 58.7 ± 2.2 | -33.0 ± 0.8 |

* * *

# C/C=C(\N)[C@@H](S)[Si@H](C)N

| product | barrier (kcal/mol) | reaction energy (kcal/mol) |
|---|---|---|
| CC/C(N)=C\S[SiH](C)N | 31.7 ± 0.7 | -14.2 ± 0.6 |
| C[C@@H]1N[Si@@H](C)[C@H](S)[C@H]1N | 89.1 ± 0.7 | -1.6 ± 0.6 |
| C/C=C(\N)CS.C=[SiH]N | 95.0 ± 0.6 | 54.7 ± 0.6 |

* * *

# CCN=C=N/N=C1/NCNN1

| product | barrier (kcal/mol) | reaction energy (kcal/mol) |
|---|---|---|
| CCN=C=NNC1=NCNN1 | 53.4 ± 0.8 | 2.5 ± 0.8 |
| CCN=C=N[N-]C1=NC[NH2+]N1 | 65.9 ± 0.8 | 40.5 ± 0.8 |

* * *

# C/C=C/C(C)(C)C=C=N

| product | barrier (kcal/mol) | reaction energy (kcal/mol) |
|---|---|---|
| CC[C@@H]1[C@@H](C#N)C1(C)C | 46.5 ± 0.7 | -22.9 ± 0.6 |
| C/C=C/C(C)(C)CC#N | 66.1 ± 0.7 | -27.9 ± 0.6 |
| C#CC.CC(C)=CC=N | 70.9 ± 0.6 | 25.3 ± 0.6 |

* * *

# CC[C@@H](C)[C@](C)(CC)CS

| product | barrier (kcal/mol) | reaction energy (kcal/mol) |
|---|---|---|
| C=S.CC[C@@H](C)[C@H](C)CC | 84.0 ± 0.7 | 26.1 ± 0.7 |
| CC[C@]1(C)CCC[C@H]1C.S | 92.2 ± 2.1 | 1.7 ± 0.7 |
| CC.CCC(C)/C(C)=C/S | 108.9 ± 0.7 | 16.5 ± 0.7 |